Loss of hydrogen cyanide, calculated (gas phase, electronic energies; products apart; closed-shell steps only; from a machine-learned potential, ±0.6 kcal/mol)

(reaction energy; kcal/mol)
- C=C(BO)C=N → C#N.C=CBO: +12
- C=N[C@](C)(CC)[C@@H](C)Cl → C#N.CC[C@H](C)[C@@H](C)Cl: +2
- C=NC/N=C(/C)CCC → C#N.C=NC(C)CCC: +5
- C=NC(C)(N)C(=C)C → C#N.CC(C)=C(C)N: 0
- CC[C@](C)(C=N)[C@H](Br)CN → C#N.CC[C@@H](C)[C@H](Br)CN: +7
- CC/C=C(\C=N)C=O → C#N.CCC=C=CO: +36
- C=NC(=C=O)SCC → C#N.CCSC#CO: +34
- C[C@@H](C=N)[C@H](C)O[SiH3] → C#N.CCC(C)O[SiH3]: +9
- C=NN1COC(C)(F)C1 → C#N.CC1(F)CNCO1: -14
- C=NC/C(CC)=C(\C)CC → C#N.C=C(CC)C(C)CC: +1